Lowest calculated barriers found (gas phase, electronic energies; products apart; from a machine-learned potential)

**C=C=C(C#CC)NOC**
1. C=CC(=N)C#CC.C=O; Ea = 126 ± 3 kJ/mol   ΔE -184 ± 3 kJ/mol  (loss of formaldehyde)
2. C=C/C(C#CC)=N/OC; Ea = 185 ± 3 kJ/mol   ΔE -130 ± 3 kJ/mol  ([1,3] hydrogen shift)
3. C#CC(=C=CC)NOC; Ea = 245 ± 3 kJ/mol   ΔE 12 ± 3 kJ/mol  ([1,5] hydrogen shift)


**COC1CP(O)/C(=C(\C)O)S1**
1. C=COC.CC(=O)/C(S)=P/O; Ea = 184 ± 4 kJ/mol   ΔE 132 ± 3 kJ/mol
2. CO/C=C/P(O)/C(S)=C(\C)O; Ea = 223 ± 3 kJ/mol   ΔE 77 ± 3 kJ/mol
3. COC1CP=C(C(C)=O)S1.O; Ea = 232 ± 3 kJ/mol   ΔE 99 ± 3 kJ/mol  (loss of water)
4. CO[C@H]1CP(O)[C@@H](C(C)=O)S1; Ea = 253 ± 3 kJ/mol   ΔE -15 ± 3 kJ/mol
5. C=C(O)C1=PCC(OC)S1.O; Ea = 289 ± 3 kJ/mol   ΔE 144 ± 3 kJ/mol  (loss of water)
6. CO/C=C/P(=[OH+])=C(/[S-])C(C)O; Ea = 294 ± 3 kJ/mol   ΔE 83 ± 3 kJ/mol
7. CO/C=C/P(=[OH+])=C(\[S-])C(C)O; Ea = 321 ± 3 kJ/mol   ΔE 81 ± 3 kJ/mol
8. COC(C[P-]O)[S+]=C=C(C)O; Ea = 352 ± 9 kJ/mol   ΔE 310 ± 9 kJ/mol  (ring opening)
9. C.COC1CP(O)C(=C=O)S1; Ea = 376 ± 3 kJ/mol   ΔE 70 ± 3 kJ/mol  (loss of methane)